Calculated reaction energies (gas phase, electronic energies; products apart; closed-shell steps only; ±3 kJ/mol)

C=C[C@@H](C)[C@H](F)CC(=C)O

| product | reaction energy (kJ/mol) |
|---|---|
| C[C@@H]1CCCC(=O)C[C@H]1F | -116 |
| C=C[C@@H](C)[C@H](F)CC(C)=O | -41 |
| C=C1C[C@@H](F)[C@H](C)CCO1 | -34 |
| C=C[C@H]1C[C@@](C)(O)C[C@H]1F | -55 |
| C=C=O.C=C[C@@H](C)[C@@H](C)F | 68 |
| C=C(O)[C@H]1CC[C@@H](C)[C@@H]1F | -68 |

FCNCCCl

| product | reaction energy (kJ/mol) |
|---|---|
| C=NCCCl.F | 64 |
| C=CNCF.Cl | 65 |
| FC[NH2+]C[CH-]Cl | 296 |
| C=NCCF.Cl | 89 |
| Cl.FC1CCN1 | 88 |
| C=NCF.CCl | 101 |

C=C(C)C(=N)C(=C)C(C)=N

| product | reaction energy (kJ/mol) |
|---|---|
| C=C1CC/C(=C(/C)N)C1=N | -72 |
| C.C=C(C)C(=N)C(=C)C#N | 27 |

N=NC(N)=C=C1OCC1O

| product | reaction energy (kJ/mol) |
|---|---|
| N#N.[NH3+]C#C[C-]1OCC1O | 23 |
| N=NC(N)=C=COCC=O | -14 |